Loss of hydrogen sulfide, calculated (electronic energies, gas phase; closed-shell steps only)

(barrier; kcal/mol)
- CBN(CC)CC(=S)S → CBN(C=C=S)CC.S: 70 ± 1
- CCCC(S)CC → C/C=C/CCC.S: 69 ± 1
- C=C(CCCCS)OC → C=CCCC(=C)OC.S: 74 ± 1
- CCCC(S)CC → CC/C=C\CC.S: 69 ± 1
- CC#CC(N)(S)ONC → CC#CC(=N)ONC.S: 32 ± 1
- CC(=S)C(=S)[C@](C)(O)[C@@H](C)S → C=CC(C)(O)C(=S)C(C)=S.S: 73 ± 1
- C[C@]1(Cl)[C@@H](N)C[C@H]1S → C[C@@]1(Cl)C=C[C@@H]1N.S: 81 ± 2
- CCCCC(N)=C=CS → C#CC(=N)CCCC.S: 41 ± 1
- C#CO/C(=C\N)C(C)S → C#CO/C(C=N)=C/C.S: 53 ± 1
- O=CNC#CNNS → N=NC#CNC=O.S: 43 ± 2
- SCCNC(Br)CCl → C=CNC(Br)CCl.S: 81 ± 1
- CCCC(S)CC → C/C=C\CCC.S: 69 ± 1